Calculated reactions (gas phase, electronic energies; relative to separate molecules; closed-shell steps only)

reactant: COC1C=COC=C1
product: C1=CCOC=C1.C=O
barrier: 48.4 ± 0.3 kcal/mol

reactant: COC1C=COC=C1
product: CO[C@H]1[C@H]2C=CO[C@H]21
barrier: 54.0 ± 0.3 kcal/mol

reactant: COC1C=COC=C1
product: COC1C=CC=CO1
barrier: 55.6 ± 0.3 kcal/mol

reactant: COC1C=COC=C1
product: C#C.CO/C=C/C=O
barrier: 69.8 ± 0.3 kcal/mol

reactant: COC1C=COC=C1
product: C[O+]1[C-]2COC=CC21
barrier: 79.1 ± 0.3 kcal/mol

reactant: COC1C=COC=C1
product: C1=C[C@H]2C[C@H](CO2)O1
barrier: 103.8 ± 0.4 kcal/mol

reactant: COC1C=COC=C1
product: C=C/C(=C\C=O)OC
barrier: 105.2 ± 0.3 kcal/mol

reactant: C/N=C/C(=O)O.CNC
product: C/N=C/C(=O)N(C)C.O
barrier: 34.9 ± 0.6 kcal/mol

reactant: C/N=C/C(=O)O.CNC
product: CNC(C(=O)O)N(C)C
barrier: 41.5 ± 0.7 kcal/mol

reactant: C=COC.C=NC
product: C=NCC(C)OC
barrier: 36.0 ± 0.5 kcal/mol

reactant: C=COC.C=NC
product: C=NCCCOC
barrier: 36.1 ± 0.5 kcal/mol

reactant: O=C=C1C[C@H]2O[C@@H]1S2
product: O=C=C(C=O)CC=S
barrier: 17.2 ± 0.6 kcal/mol

reactant: O=C=C1C[C@H]2O[C@@H]1S2
product: O=C=C(C=S)CC=O
barrier: 26.0 ± 0.6 kcal/mol

reactant: C[C@H]1CCO[C@H](C)S1
product: C=CCCOC(C)S
barrier: 73.6 ± 0.6 kcal/mol

reactant: C[C@H]1CCO[C@H](C)S1
product: C=CSC(C)CCO
barrier: 75.1 ± 0.6 kcal/mol

reactant: C[C@H]1CCO[C@H](C)S1
product: CCOCCC(C)=S
barrier: 77.8 ± 2.1 kcal/mol

reactant: C[C@H]1CCO[C@H](C)S1
product: C=C[C@H](C)S[C@@H](C)O
barrier: 78.5 ± 0.6 kcal/mol

reactant: C[C@H]1CCO[C@H](C)S1
product: C/C=C/COC(C)S
barrier: 79.4 ± 2.1 kcal/mol

reactant: C=NCC1CC1.CN=[N+]=[N-]
product: CN1CN(CC2CC2)N=N1
barrier: 21.9 ± 0.7 kcal/mol

reactant: C=NCC1CC1.CN=[N+]=[N-]
product: CN1N=NCN1CC1CC1
barrier: 28.2 ± 0.7 kcal/mol

reactant: C=NCC1CC1.CN=[N+]=[N-]
product: C=NCC1CCN1/N=N/C
barrier: 58.3 ± 0.7 kcal/mol

reactant: C=NCC1CC1.CN=[N+]=[N-]
product: C=NCC1CCN=NN1C
barrier: 66.9 ± 0.7 kcal/mol

reactant: C=NCC1CC1.CN=[N+]=[N-]
product: C#N.CN/N=N\CC1CC1
barrier: 70.3 ± 0.7 kcal/mol